Isomers by computed energy, kcal/mol (electronic energies, gas phase; best shapes found; machine-learned potential, ±0.6 kcal/mol)

C=C(C(=O)F)C1(C)CO1  0.0
C/C(C=O)=C1\COC1F  11.2
C=C(CO)C1=C(F)OC1  29.2
CC1(C2=C(F)OC2)CO1  39.9

---

C[C@]1(Cl)O[C@H](S)CC1=O  0.0
CC(=O)C(=O)CC(S)Cl  4.0
CC(O)(Cl)C(=O)CC=S  8.9
C[C@]1(Cl)O[C@H](S)C=C1O  9.5
CC(=O)C(C)(Cl)OC=S  12.2
C=C(O)C(C)(Cl)OC=S  24.1